Lowest calculated barriers found (gas phase, no zero-point energy; reactants and products apart; closed-shell steps only)

Reactant: C=C1N/C1=C\C.CC1C=C1P
Product: C[C@H]1C2=C(C[C@H]3[C@H](C)[C@@]13P)N2
Barrier: 25 ± 1 kcal/mol
Reaction energy: -36 ± 1 kcal/mol

Reactant: F[C@H]1N[C@H]1OCBr
Product: BrCOC1C=N1.F
Barrier: 63 ± 1 kcal/mol
Reaction energy: +19 ± 1 kcal/mol

Reactant: F[C@H]1N[C@H]1OCBr
Product: FCN[C]OCBr
Barrier: 65 ± 1 kcal/mol
Reaction energy: +5 ± 1 kcal/mol

Reactant: F[C@H]1N[C@H]1OCBr
Product: FC1C=N1.OCBr
Barrier: 65 ± 1 kcal/mol
Reaction energy: +22 ± 1 kcal/mol

Reactant: F[C@H]1N[C@H]1OCBr
Product: NC(F)/C=[O+]/[CH-]Br
Barrier: 74 ± 2 kcal/mol
Reaction energy: +32 ± 1 kcal/mol

Reactant: CSSC1=CS[SiH](C)OC1=O
Product: C=S.C[SiH]1OC(=O)C(=S)CS1
Barrier: 50 ± 1 kcal/mol
Reaction energy: +38 ± 1 kcal/mol

Reactant: CSSC1=CS[SiH](C)OC1=O
Product: C=C(SSC)C(=O)O[Si](C)=S
Barrier: 56 ± 1 kcal/mol
Reaction energy: +10 ± 1 kcal/mol

Reactant: CSSC1=CS[SiH](C)OC1=O
Product: CSSC1=C([O-])O[Si](C)=[S+]C1
Barrier: 61 ± 1 kcal/mol
Reaction energy: +48 ± 2 kcal/mol

Reactant: CSSC1=CS[SiH](C)OC1=O
Product: C=S.C[SiH]1OC(=O)C(S)=CS1
Barrier: 71 ± 1 kcal/mol
Reaction energy: +32 ± 1 kcal/mol

Reactant: C=C=C(C)SC.CC([SiH3])NN
Product: C=C[C@](C)([SiH2][C@H](C)NN)SC
Barrier: 46 ± 1 kcal/mol
Reaction energy: -38 ± 1 kcal/mol